Computed reactions, easiest found (gas phase, electronic energies; reactants and products apart; from a machine-learned potential)

product, barrier, reaction energy (kJ/mol)

C=COC(=S)Cl.OCOCSS
C=COC(=S)OCOCSS.Cl	152 ± 4	-27 ± 4
C=CO.S=C(Cl)OCOCSS	207 ± 4	-8 ± 4
CC(OC(=S)Cl)SSCOCO	213 ± 4	-126 ± 4  (addition)
CC(OCOCSS)OC(=S)Cl	220 ± 4	-79 ± 4  (addition)
S=C(Cl)OCCOCOCSS	245 ± 4	-66 ± 4  (addition)
CP/C(Br)=C\CO
C=C/C(Br)=P/C.O	203 ± 2	25 ± 2  (loss of water)
C[PH](Br)=C=CCO	230 ± 2	67 ± 2  ([1,2] shift of a group)
Br.CP=C=CCO	233 ± 2	108 ± 2  (loss of hydrogen bromide)
CP[C@H](Br)[C@@H]1CO1	308 ± 2	47 ± 2
C.O/C=C\C(=P)Br	329 ± 9	62 ± 2  (loss of methane)
C#CCN1CC1.CCC1NB1C
CCCNB(C)C#CCN1CC1	113 ± 4	-260 ± 4
C#CCN1C[NH+]2C(CC)[B-]2(C)C1	187 ± 4	-174 ± 4
C=C(CN1CC1)N1B(C)C1CC	220 ± 4	-173 ± 4  (addition)